[R]C=O with aniline (addition): computed barriers for 5 substituents R (gas phase, electronic energies; relative to separate molecules; closed-shell steps only; lowest routes found; ±0.9 kcal/mol)

R = carboxymethyl: Nc1ccccc1.O=CCC(=O)O → NC1(C(=O)CC(=O)O)C=CCC=C1

| R | barrier relative to R = H (kcal/mol) | reaction energy (kcal/mol) |
|---|---|---|
| carboxymethyl | -0.2 | 8.7 |
| trifluoromethoxy | -0.1 | 10.5 |
| H | 0.0 | 7.5 |
| propargyl | 0.0 | 9.7 |
| methoxy | 4.4 | 12.3 |
(R = H: 54.2 kcal/mol)